Calculated relative energies of isomers, kcal/mol (gas phase, electronic energies; best shapes found; machine-learned potential, ±0.6 kcal/mol)

CSN1CCC(=N)C1Br < CCN(SC)C(Br)C#N < CSN1[C@@H](Br)C(=N)[C@H]1C
0.0, 7.0, 19.7

CCC(=O)OCCS < CCC(=O)SCCO < CC[C@]1(O)SC[C@@H]1O
0.0, 3.5, 16.0

CC(C)C(=O)C=C=CN < CC(C)C(=O)C#CCN < CC(C)=C(O)C#CCN < CC(C)C(O)=C=C=CN < CC(C)C([O-])=C=CC=[NH2+]
0.0, 5.6, 11.9, 18.3, 26.6

CC1=C[C@H](N)[C@H](Br)S1 < C/C(=C/C=N)SCBr < C/C([S-])=C/[C@@H]1[NH2+][C@@H]1Br
0.0, 15.5, 68.0